Isomers, calculated energies in kcal/mol (electronic energies, gas phase; best shapes found; machine-learned potential)

C=CCCOP(F)S  0.0
FCC1CCOP1S  6.8 ± 0.6
FCCCCOP=S  8.3 ± 0.6
C=CC(CF)P(O)S  18.9 ± 0.6
OCCC(CF)P=S  29.5 ± 0.6

O[C@H]1CNC[Si@@H](O)C1  0.0
CNC[SiH](O)CC=O  10.6 ± 0.6
C[NH+]1CC(O)C[SiH]1[O-]  11.0 ± 0.6
C[SiH](O)CNCC=O  11.0 ± 0.6
CC(O)CNC[SiH]=O  41.0 ± 0.6

C=C=N/C=C(\C)Br  0.0
C=C1N=CC1(C)Br  0.9 ± 0.5
C#C/N=C/C(C)Br  11.3 ± 0.5
C=C(Br)[CH-][N+]#CC  19.2 ± 0.5

CC1=CC(CS)=NC1  0.0
C=NC1C=C(C)SC1  11.1 ± 0.6
C=NC1CS/C1=C/C  29.0 ± 0.6
C=NC(C#CC)CS  42.3 ± 0.6
C=C=C1C(CS)N1C  68.3 ± 0.6

N#CCC(=O)Cl  0.0
N#C/C=C(/O)Cl  12.5 ± 0.4
N=C=CC(=O)Cl  16.6 ± 0.4
N#CC(Cl)C=O  16.9 ± 0.4
C=C=NC(=O)Cl  25.7 ± 0.4

C=C1C[C@H]2C[C@@H](CO)[C@]1(O)C2  0.0
C=C1CC(C)CC(CO)=C1O  0.3 ± 0.4
CC1=C(O)C(CO)=CC(C)C1  0.6 ± 0.4
C[C@H]1C[C@]2(CO)C(=O)[C@]2(C)C1  19.5 ± 0.4

CC1=C(C)C(Br)CC1  0.0
C=C1CCCC1(C)Br  5.7 ± 0.6
C=C/C(C)=C(/C)CBr  21.2 ± 0.6
C=CC(C)(Br)C(=C)C  24.5 ± 0.6
C=C1C[C@H](C)[C@]1(C)Br  25.6 ± 0.6

C=C1CC(C)=C1CC  0.0
C=C=C(CC)C(=C)C  5.9 ± 0.3
C=C1CC(C)C12CC2  10.2 ± 0.3
C=CCC(C)=C=CC  10.4 ± 0.3
C=C1C[C@H]2C[C@@]12CC  10.8 ± 0.3
CC[C@]12C[C@H]1C=C2C  20.8 ± 0.3
CCC1=C(C)C=C1C  33.1 ± 0.3

CC1=[N+](C)[B-]12SC=CC2=O  0.0
CN1B2C(=O)C=CSC21C  17.8 ± 0.7
C/N=[B-]1\C(=O)C=C[S+]=C1C  26.6 ± 0.7
C/N=[B-]1/C(=O)C=C[S+]=C1C  34.7 ± 2.1
C=C1SC=CC(O)=BN1C  43.0 ± 0.7
CN1B2C(O)=C=CSC21C  51.3 ± 0.7

CC1=N[C@](C)(O)C[C@@H](Cl)N1  0.0
CC(=N)NC(Cl)CC(C)=O  10.6 ± 0.7
C=C1N[C@H](Cl)C[C@@](C)(O)N1  11.8 ± 0.7